Loss of water, calculated barrier (gas phase, electronic energies; closed-shell steps only; from a machine-learned potential)

(barrier; kcal/mol)
CCC(N)=C(O)O>>CCC(N)=C=O.O  51.8 ± 0.5
C=C(S)N(C)O>>C=NC(=C)S.O  57.9 ± 0.4
CC1(O)NC(O)(O)C1(C)C>>CC1=NC(O)(O)C1(C)C.O  60.5 ± 0.7
CS(=O)(=O)C(Br)CO>>C=C(Br)S(C)(=O)=O.O  60.5 ± 0.6
CC(C)=C(Cl)PO>>C=C(C)C(=P)Cl.O  61.5 ± 0.5
C=C[C@@H]1SC[C@H](C)N1O>>C=CC1=NC(C)CS1.O  62.8 ± 0.6
CSC(Br)CO>>C=C(Br)SC.O  70.6 ± 0.4
CN(C(C)(C)Br)C(C)(O)Br>>C=C(Br)N(C)C(C)(C)Br.O  71.0 ± 0.7
CNCC(C)(O)CCl>>CNC/C(C)=C/Cl.O  73.4 ± 0.6
CC(C)(C)C(Br)CO>>C=C(Br)C(C)(C)C.O  73.7 ± 0.6
CC(=O)C(C)(O)CO>>C=C(CO)C(C)=O.O  74.2 ± 0.4
CC(=O)CC(Br)CO>>C=C(Br)CC(C)=O.O  75.4 ± 0.6
C[C@@H](O)C(NO)[C@@H](C)O>>C/C=C(/NO)C(C)O.O  78.0 ± 0.6
CC(C(=O)O)C(C)(N)N>>CC(=C=O)C(C)(N)N.O  81.0 ± 0.6
OCC(Br)CO>>CC1(Br)CO1.O  93.1 ± 0.5